Ring opening: 9 computed examples (electronic energies, gas phase; machine-learned potential, ±0.6 kcal/mol)

(reaction energy, barrier; kcal/mol)
- CCC1=CCN1OC → C=C/C(CC)=N/OC: -25.3, 18.9
- CN1CO/C1=C(\F)Br → C=[N+](C)/C([O-])=C(/F)Br: +3.8, 30.4
- NC1=C(F)CC1F → C=C(F)/C(N)=C/F: -5.5, 33.0
- CC12CC1=C(F)S2 → CC1=C(C(F)=S)C1: -28.8, 17.7
- C[C@@H]1NCN2[C@@H](C)P12 → C/C=[N+]1\CNC(C)[P-]1: +10.4, 39.5
- COC1=C(O)CC1C → C=C(O)/C(=C/C)OC: -7.7, 34.0
- CC1=C(C=O)C1(C)N → CC(=[NH2+])C(C)=C=C[O-]: +6.2, 20.1
- N[C@@H]1C=C(CF)[C@@H]1Br → N/C=C/C(=C\Br)CF: -11.7, 29.8
- CN1N=C/C1=C\O → C/N=N/C=C=CO: +3.8, 36.5